[1,3] hydrogen shift: 6 computed examples (electronic energies, gas phase; closed-shell steps only; from a machine-learned potential)

(reaction energy, barrier; kcal/mol)
- CN(C)C1(S)NO1 → C[NH+](C)C1([S-])NO1: +7 ± 1, 25 ± 1
- NC1=NC=C=C1 → N=C1C=C=CN1: -4 ± 2, 43 ± 2
- CCC(C)C(=O)CS → CCC(C)/C(O)=C\S: +10 ± 1, 64 ± 1
- CN1C=C(O)CC1=O → Cn1cc(O)cc1O: +10 ± 1, 70 ± 1
- CC1(N)CCCC1 → CC1([NH3+])[CH-]CCC1: +82 ± 1, 86 ± 1
- CC(C)C(=O)C(=O)O → CC(C)=C(O)C(=O)O: +4 ± 1, 77 ± 1